Calculated reactions (gas phase, no zero-point energy; closed-shell steps only; machine-learned potential)

C[N:1]1[CH2:2]N=[CH:3][CH:4]1ON → C/[N:1]=[C:4](\ON)[CH2:3]N=[CH2:2] (rearrangement): broken N1–C2, C4–H5; formed C3–H5; barrier 61.8 ± 0.6 kcal/mol

CC(CCl)C([NH2:1])=[S:2] → CC(CCl)C(=[NH:1])[SH:2] ([1,3] hydrogen shift): broken N1–H3; formed S2–H3; barrier 40.5 ± 0.5 kcal/mol

C[CH:1](CCl)C(N)=[S:2] → C/[C:1](CCl)=C(/N)[SH:2] ([1,3] hydrogen shift): broken C1–H3; formed S2–H3; barrier 57.2 ± 0.5 kcal/mol

C[CH:1](C(N)=S)[CH2:2][Cl:3] → C[C:1](C(N)=S)=[CH2:2].[ClH:3] (loss of hydrogen chloride): broken C1–H4, C2–Cl3; formed Cl3–H4; barrier 57.5 ± 0.5 kcal/mol

C[CH:1](CCl)C(=S)[NH2:2] → C/[C:1](CCl)=C(\[S-])[NH3+:2] ([1,3] hydrogen shift): broken C1–H3; formed N2–H3; barrier 76.4 ± 0.5 kcal/mol

C[CH:1]([CH2:2][Cl:3])[C:4](N)=S → C[CH:1]=[CH2:2].N[C:4](=S)[Cl:3] (loss of propene): broken C1–C4, C2–Cl3; formed Cl3–C4; barrier 77.7 ± 2.1 kcal/mol

C[CH:1](CCl)[C:2](=S)[NH2:3] → C[CH2:1]CCl.S=[C:2]=[NH:3] (fragmentation): broken C1–C2, N3–H4; formed C1–H4; barrier 93.3 ± 0.5 kcal/mol